Calculated relative energies of isomers, eV (gas phase, no zero-point energy; best shapes found; from a machine-learned potential)

isomer,energy
C/C(Br)=C1\CC(N)NSC1=O,0.00
C/C(Br)=C1/C(=O)SNC1CN,0.12 ± 0.03
C/C(Br)=C(\C=C\N)C(=O)SN,0.18 ± 0.03
C/C(Br)=C(\CC=N)C(=O)SN,0.31 ± 0.03
C=C(Br)/C(=C\CN)C(=O)SN,0.52 ± 0.03
C[C@@]1(Br)C2=C[C@@H](N)O[C@]21SN,2.73 ± 0.03

isomer,energy
CS(=O)(=O)CN=C=N,0.00
CS(=O)([O-])=C[N+]#CN,1.24 ± 0.02
C=S1(=O)CNC(=N)O1,1.50 ± 0.02
CS(=O)([O-])=CNC#[NH+],2.20 ± 0.03

isomer,energy
CC1=NSCC1OCS,0.00
C=C(OCS)/C(C)=N/S,0.83 ± 0.09
C=C(OCS)/C(C)=[NH+]\[S-],1.14 ± 0.09
C=C(OCS)C(C)N=S,1.66 ± 0.09

isomer,energy
N=C1CCCCC1CN,0.00
NCC1=C(N)CCCC1,0.10 ± 0.03
N[C@@H]1CCCC[C@]12CN2,0.69 ± 0.03
C=CCC(N)C(=C)CN,1.37 ± 0.03

isomer,energy
CC[C@@H]1C[C@H](Br)N(C)C1,0.00
CC[C@H]1CN(C)C[C@H]1Br,0.40 ± 0.03
C=N[C@@H](Br)C[C@H](C)CC,0.67 ± 0.03

isomer,energy
N=C1NCCN1,0.00
N#CNCCN,0.65 ± 0.02
N=C=NCCN,0.83 ± 0.02

isomer,energy
[O+]#CCS,0.00
OC1=[S+]C1,0.36 ± 0.01
C=[S+]C=O,0.58 ± 0.01
O=CC=[SH+],0.71 ± 0.01
[SH+]=C1CO1,1.10 ± 0.01

isomer,energy
C=C(CC)C(=C)C(=O)O,0.00
CCC1=C(C(=O)O)CC1,0.14 ± 0.02
C[C@@H]1[C@H]2CC[C@@]12C(=O)O,0.43 ± 0.02
CC[C@@H]1CC[C@@]12OC2=O,1.23 ± 0.02
OC(O)=C1CCC12CC2,1.73 ± 0.02

isomer,energy
CN1CN=C(N)C1,0.00
CN(C)CNC#N,0.61 ± 0.02
C=NC(=N)N(C)C,0.66 ± 0.02
CN(C)CN=C=N,0.77 ± 0.02
C[NH+](C)CN=C=[N-],1.54 ± 0.02

isomer,energy
O=CN/C=C\NC(=O)Cl,0.00
O=C(Cl)N1C=CNC1O,0.48 ± 0.03
O=CNC/C=N/C(=O)Cl,0.50 ± 0.03
O/C=N/C=C\N=C(/O)Cl,1.24 ± 0.03